Easiest reactions found, calculated (gas phase, electronic energies; products apart; ±0.6 kcal/mol)

NC(=O)CSCCO

| product | barrier (kcal/mol) | reaction energy (kcal/mol) | kind |
|---|---|---|---|
| N=C(O)CSCCO | 49.6 | 12.0 | [1,3] hydrogen shift |
| C=C(N)O.OCC=S | 52.1 | 43.3 |  |
| N/C(O)=C\SCCO | 65.1 | 17.3 | [1,3] hydrogen shift |
| C=CSCC(N)=O.O | 69.9 | 10.1 | loss of water |
| C=CO.NC(=O)CS | 71.9 | 19.7 |  |
| CSCCO.N=C=O | 87.6 | 15.4 | loss of isocyanic acid |
| C=O.CSCC(N)=O | 96.0 | 18.6 | loss of formaldehyde |